Lowest calculated barriers found (gas phase, no zero-point energy; reactants and products apart; closed-shell steps only; machine-learned potential, ±0.6 kcal/mol)

CC(=O)O/C=C\CCl.O=[N+]([O-])O
1. CC(=O)O[C@H]1ON(O)O[C@H]1CCl; ΔE -12.1 kcal/mol, barrier 30.1 kcal/mol

CS(=O)/C=C/CCl.Cl
1. C[S+](O)[CH-]C(Cl)CCl; ΔE 6.0 kcal/mol, barrier 9.5 kcal/mol
2. CSO.Cl/C=C/CCl; ΔE 2.4 kcal/mol, barrier 38.6 kcal/mol
3. CS(=O)CC(Cl)CCl; ΔE -18.9 kcal/mol, barrier 40.3 kcal/mol
4. CS(=O)C(Cl)CCCl; ΔE -19.0 kcal/mol, barrier 43.4 kcal/mol

CCO.O/C=C\CCl
1. CCOC(O)CCCl; ΔE -22.6 kcal/mol, barrier 50.7 kcal/mol
2. CCOC(CO)CCl; ΔE -14.6 kcal/mol, barrier 61.6 kcal/mol

CN(C)/C=C/CCl.NO
1. CN(C)C(CCCl)NO; ΔE -16.5 kcal/mol, barrier 45.2 kcal/mol
2. CN(C)CC(CCl)ON; ΔE -10.7 kcal/mol, barrier 59.1 kcal/mol